Calculated reactions, lowest barriers found (electronic energies, gas phase; reactants and products apart; closed-shell steps only; from a machine-learned potential)

# NC1=C(N)N=NCC1

| product | barrier (kcal/mol) | reaction energy (kcal/mol) |
|---|---|---|
| C=N/N=C(/N)C(=C)N | 37.3 ± 0.6 | 4.1 ± 0.6 |
| NC1=NN=CCC1N | 37.5 ± 0.6 | -7.4 ± 0.6 |
| NC1=CCNN=C1N | 41.9 ± 0.6 | -8.2 ± 0.6 |
| N=C1CCNN=C1N | 51.0 ± 0.6 | -7.3 ± 0.6 |
| [NH-]C1=C(N)CCN=[NH+]1 | 56.6 ± 0.6 | 30.8 ± 2.1 |


# C=C[C@@](C)(P)C(=C)[C@@H](C)Br

| product | barrier (kcal/mol) | reaction energy (kcal/mol) |
|---|---|---|
| C=C[C@@]1(C)P[C@]1(C)[C@@H](C)Br | 50.7 ± 0.7 | -9.2 ± 0.7 |
| Br.C=CC(=C)C(C)(P)C=C | 51.0 ± 0.7 | 21.3 ± 0.8 |
| C=C[C@@]1(C)P[C@@]1(C)[C@@H](C)Br | 55.3 ± 0.7 | -7.6 ± 0.7 |
| C=C([C@@H](C)Br)[C@]1(C)P[C@H]1C | 57.6 ± 2.1 | -8.1 ± 0.7 |
| C=C[C@@]1(C)PC[C@H]1[C@@H](C)Br | 63.8 ± 2.1 | -10.9 ± 0.7 |


# COC1=C(C)N1.CP1=CC=1[SiH3]

| product | barrier (kcal/mol) | reaction energy (kcal/mol) |
|---|---|---|
| COC1=N[C@@]1(C)[C@]1([SiH3])CP1C | -0.7 ± 0.8 | -76.2 ± 0.8 |


# C[C@@]1(Cl)N(N)[C@@]1(F)C#N

| product | barrier (kcal/mol) | reaction energy (kcal/mol) |
|---|---|---|
| CC(Cl)(N=N)C(F)=C=N | 43.3 ± 0.6 | 14.3 ± 0.6 |
| C=C(Cl)N(N)C(F)=C=N | 58.8 ± 0.6 | 23.2 ± 0.6 |


# C=CC1(F)ON1[SiH3]

| product | barrier (kcal/mol) | reaction energy (kcal/mol) |
|---|---|---|
| C=C/C(F)=[N+](\[O-])[SiH3] | 33.0 ± 0.5 | -2.9 ± 0.5 |
| C=CC(=O)F.N=[SiH2] | 42.1 ± 0.5 | -27.1 ± 0.5 |
| C/C=C(/F)ON=[SiH2] | 47.3 ± 0.5 | 21.0 ± 0.5 |
| C=CC(O)(F)N=[SiH2] | 51.7 ± 2.2 | -31.6 ± 0.5 |


# C1=C2CC2OCO1

| product | barrier (kcal/mol) | reaction energy (kcal/mol) |
|---|---|---|
| C=O.O=CC1=CC1 | 36.5 ± 0.3 | 19.1 ± 0.3 |
| C1=COCOC=C1 | 62.1 ± 2.0 | -39.0 ± 0.3 |
| C=C1C=COCO1 | 70.9 ± 0.3 | -40.5 ± 0.3 |
| O=COCC1=CC1 | 74.0 ± 0.4 | -12.2 ± 0.3 |
| COC1=C(C=O)C1 | 79.4 ± 0.3 | 2.6 ± 0.3 |


# C[C@@H](N)[C@@H](N)[C@@H](C)Cl

| product | barrier (kcal/mol) | reaction energy (kcal/mol) |
|---|---|---|
| C[C@@H](N)[C@@H](C)C=N.Cl | 54.0 ± 0.6 | 16.8 ± 0.6 |
| C=C[C@H](N)[C@@H](C)N.Cl | 56.4 ± 0.6 | 22.2 ± 0.6 |
| C/C=C(/N)C(C)N.Cl | 58.8 ± 0.6 | 16.4 ± 0.6 |
| C=C[C@@H](N)[C@@H](C)Cl.N | 69.2 ± 0.6 | 18.2 ± 0.6 |
| C[C-](Cl)[C@H]([NH3+])[C@@H](C)N | 72.4 ± 0.6 | 64.7 ± 0.6 |
| C/C=C(\N)C(C)Cl.N | 73.9 ± 0.6 | 10.8 ± 0.6 |
| C[C-](N)[C@@H]([NH3+])[C@@H](C)Cl | 79.8 ± 0.6 | 69.4 ± 0.6 |
| CC(Cl)C=N.CCN | 103.6 ± 0.6 | 23.8 ± 0.6 |


# NCC1=NCNCC1

| product | barrier (kcal/mol) | reaction energy (kcal/mol) |
|---|---|---|
| C=N.C=NC(=C)CN | 55.6 ± 0.6 | 42.8 ± 0.6 |
| N/C=C1\CCNCN1 | 66.5 ± 0.6 | 5.4 ± 0.6 |
| C=NCNC(=C)CN | 70.6 ± 0.6 | 20.9 ± 0.6 |
| C=C1CCNC=N1.N | 82.8 ± 0.6 | 3.6 ± 0.6 |
| C=NCCC(=N)CN | 99.3 ± 0.6 | 12.8 ± 0.6 |
| C=NC/N=C(\C)CN | 111.7 ± 0.6 | 18.8 ± 0.6 |


# CCSC(F)=S.N=C=CCOS

| product | barrier (kcal/mol) | reaction energy (kcal/mol) |
|---|---|---|
| CCS[C@@H](F)S[C@H](C#N)COS | 24.3 ± 0.8 | -29.1 ± 0.8 |
| CCSC(F)(S)C(=N)/C=C/OS | 42.6 ± 0.8 | -19.9 ± 0.8 |


# CC#C/C(C)=C1\CS1

| product | barrier (kcal/mol) | reaction energy (kcal/mol) |
|---|---|---|
| CC=C=C(C)C1=CS1 | 64.6 ± 0.6 | 24.3 ± 0.6 |


# C=CC(O)C=C.S[Si@@H]1O[C@H]1Cl

| product | barrier (kcal/mol) | reaction energy (kcal/mol) |
|---|---|---|
| C=C[C@@H](O)[C@H]1C[Si@H](S)O[C@H]1Cl | 19.6 ± 0.8 | -68.7 ± 0.8 |
| C=C[C@H](O)[C@H](C)S[Si@@H]1O[C@H]1Cl | 35.5 ± 0.8 | -25.1 ± 0.8 |
| C=C[C@H](O)[C@@H](C)S[Si@@H]1O[C@H]1Cl | 39.8 ± 0.8 | -25.4 ± 0.8 |
| C=C[C@H](O)CCS[Si@@H]1O[C@H]1Cl | 40.2 ± 0.8 | -24.8 ± 0.8 |
| C=C[C@@H](O)CCS[Si@@H]1O[C@H]1Cl | 42.7 ± 0.8 | -25.1 ± 0.8 |


# O=C1CC1(CCl)/C(=C/Cl)CO

| product | barrier (kcal/mol) | reaction energy (kcal/mol) |
|---|---|---|
| C=C(CCl)/C(=C/Cl)CO.[C-]#[O+] | 30.7 ± 0.8 | -17.6 ± 0.8 |
| CC1(CCl)C(=O)OC/C1=C\Cl | 43.8 ± 0.8 | -52.0 ± 0.8 |
| O=C1C[C@@]1(CCl)[C@@]1(CCl)CO1 | 72.4 ± 0.8 | 9.7 ± 0.8 |